Lowest calculated barriers found (electronic energies, gas phase; reactants and products apart; closed-shell steps only; from a machine-learned potential)

reaction, barrier, reaction energy (kcal/mol)
C=C(C)C[SiH2]CC=O>>CC1(C)C[SiH2]C=CO1  40.8 ± 0.6  -5.7 ± 0.6
C=C(C)C[SiH2]CC=O>>CC1=C[SiH2]CC(O)C1  43.5 ± 0.6  -9.3 ± 0.6
C=C(C)C[SiH2]CC=O>>C=C(C)C[SiH2]/C=C\O  62.9 ± 0.6  7.9 ± 0.6
C#C/C(=N/SCN)NN>>C#C/C(N[S-])=[NH+]/N.C=N  30.3 ± 0.7  29.8 ± 0.6
C#C/C(=N/SCN)NN>>C#CC1=NSCN1.NN  56.0 ± 0.6  9.2 ± 0.6
C#C/C(=N/SCN)NN>>C#CC(N=S)NN.C=N  66.6 ± 0.7  52.4 ± 2.1
C=C[C@]1(S)CO[C@H](F)O1>>C=CC(=S)COC(O)F  41.9 ± 0.6  5.7 ± 0.6
C=C[C@]1(S)CO[C@H](F)O1>>C[C@H]1S[C@]12CO[C@H](F)O2  57.1 ± 2.1  -4.8 ± 0.6
C=C[C@]1(S)CO[C@H](F)O1>>C=CC(S)(CF)OC=O  80.6 ± 0.6  1.5 ± 0.6
CCC(O)CP.CNSC>>CCC(C)O.CSNCP  106.8 ± 0.7  -1.4 ± 0.7
C=C1O[C@H](C)C[C@@H]1N>>C=CCC(N)C(C)=O  56.1 ± 0.6  1.3 ± 0.6
C=C1O[C@H](C)C[C@@H]1N>>C=CCC(N)C(=C)O  65.8 ± 0.6  12.8 ± 0.6
C=C1O[C@H](C)C[C@@H]1N>>C=C1C=CC(C)O1.N  69.1 ± 0.6  11.2 ± 0.6
C=C1O[C@H](C)C[C@@H]1N>>C/C=C/C(N)C(C)=O  73.1 ± 2.1  0.3 ± 0.6
C=C1O[C@H](C)C[C@@H]1N>>CC1CC=C(CN)O1  75.3 ± 2.1  0.9 ± 0.6
C=C1O[C@H](C)C[C@@H]1N>>C[C@H]1CC(=O)[C@@H](N)C1  85.9 ± 2.1  -16.6 ± 0.6
C[C@]12C[C@H](CCN1)CN2>>CC1=NCC(CCN)C1  55.2 ± 0.6  5.2 ± 0.6
C[C@]12C[C@H](CCN1)CN2>>CC1=NCCC(CN)C1  55.2 ± 0.6  4.0 ± 0.6
C[C@]12C[C@H](CCN1)CN2>>C=C1CC(CN)CCN1  69.6 ± 0.6  9.3 ± 0.6
C[C@]12C[C@H](CCN1)CN2>>CC1=NCC(C)CCN1  82.1 ± 0.6  3.3 ± 0.6
C[C@]12C[C@H](CCN1)CN2>>C.C1CC2CNC(=N1)C2  110.5 ± 0.6  48.8 ± 0.7
CC#COC(C)=C=C=N>>CC#CC(=N)C(C)=C=O  15.6 ± 0.6  -48.6 ± 0.6
CC#COC(C)=C=C=N>>C=C=C=C=N.CC=C=O  42.0 ± 0.7  -1.6 ± 0.6
CC#COC(C)=C=C=N>>CC#CC#N.CC#CO  50.8 ± 0.6  -5.7 ± 0.6
CC#COC(C)=C=C=N>>CC1=C2OC2(C)C#CN1  69.2 ± 0.6  46.3 ± 0.6
C=C=CCS.FN1CC1=S>>FN1CC1(S)CC#CCS  19.2 ± 0.7  -33.2 ± 0.7
C=C=CCS.FN1CC1=S>>C#C[C@H](CS)[C@]1(S)CN1F  20.6 ± 0.7  -29.2 ± 0.7
B/C(C)=C(\C)F.CC1=C(O)NN1>>B[C@H](C)[C@@](C)(F)[C@@]1(C)NN=C1O  14.9 ± 0.8  -34.0 ± 0.8
CP1ONC1O>>CP([O-])/[NH+]=C\O  31.7 ± 2.1  -51.7 ± 0.4
CP1ONC1O>>C/[P+](=C/O)O[NH-]  46.4 ± 2.0  44.4 ± 2.0
CP1ONC1O>>CP=O.N=CO  49.6 ± 2.0  -38.6 ± 0.4
CP1ONC1O>>CPONC=O  49.9 ± 2.0  -14.7 ± 0.4
CP1ONC1O>>C=PC(O)NO  53.9 ± 0.4  12.9 ± 0.4
CP1ONC1O>>CP1C=NO1.O  57.1 ± 0.4  3.3 ± 0.4
CPC=C=O.[S-]C1=P23CN2[S+]13>>CPC1C(=O)CN2[S+]3C([S-])=P123  35.4 ± 0.8  -42.6 ± 0.8
CPC=C=O.[S-]C1=P23CN2[S+]13>>CP(C=C=O)C1SP1CN=S  40.3 ± 0.8  -20.7 ± 2.1
CPC=C=O.[S-]C1=P23CN2[S+]13>>CP(C=C=O)SN1CP1C=S  41.2 ± 2.1  -21.4 ± 0.8
SCCCC1=CNO1>>N=CC(=O)CCCS  18.7 ± 0.6  -60.4 ± 0.6
SCCCC1=CNO1>>C1CSC2(C1)CNO2  44.4 ± 0.6  -21.3 ± 0.6
SCCCC1=CNO1>>SCCCC1[C]NO1  59.7 ± 0.6  28.2 ± 0.6